[R]c1ccc[nH]1 with hydrogen bromide (hydrogen transfer between molecules): calculated barriers against R (gas phase, electronic energies; relative to separate molecules; products in contact; lowest routes found; from a machine-learned potential, ±0.03 eV)

R = 4-chlorophenyl: Br.Clc1ccc(-c2ccc[nH]2)cc1 → Clc1ccc(C2=[NH+]CC=C2)cc1.[Br-]

| R | barrier (eV) | reaction energy (eV) |
|---|---|---|
| dimethylamino | 0.06 | -0.66 |
| amino | 0.15 | -0.84 |
| cyclobutyl | 0.42 | -0.06 |
| 4-methoxyphenyl | 0.43 | -0.13 |
| dimethylphosphino | 0.52 | 0.08 |
| 4-chlorophenyl | 0.53 | -0.01 |
| vinyl | 0.54 | 0.07 |
| aminomethyl | 0.58 | 0.03 |
| oxiranyl | 0.63 | 0.11 |